Calculated relative energies of isomers, kJ/mol (gas phase, electronic energies; best shapes found; machine-learned potential)

| isomer | energy |
|---|---|
| N#CC(=O)CCC=S | 0 |
| N#CC1=CCCSO1 | 27 ± 2 |
| C=C/C=C(/C#N)OS | 110 ± 2 |

---

| isomer | energy |
|---|---|
| C=C1C#CC(=N)C(N)O1 | 0 |
| C=C1OC(N)C#CC1=N | 10 ± 3 |
| C=C1OC(N)C2=C3[C-]1[NH+]32 | 397 ± 3 |

---

| isomer | energy |
|---|---|
| CC[C@H]1CS[C@](N)(NC)N1 | 0 |
| CCC(CS)NC(=N)NC | 6 ± 3 |
| CCC(N)CSC(=N)NC | 6 ± 3 |
| CCC(N)CS/C(N)=N\C | 12 ± 3 |

---

| isomer | energy |
|---|---|
| CO/C=[O+]/C | 0 |
| C[O+](C)C=O | 78 ± 1 |
| C=[O+]COC | 108 ± 1 |
| CO[C][OH+]C | 239 ± 1 |

---

| isomer | energy |
|---|---|
| C=C(C)/C(=C/C)SC | 0 |
| C=C(C)/C(=C\C)SC | 3 ± 2 |
| CSC1=C(C)CC1C | 19 ± 2 |

---

| isomer | energy |
|---|---|
| O=CNCCO | 0 |
| NCCOC=O | 17 ± 2 |
| OC1NCCO1 | 43 ± 2 |
| O/C=N/CCO | 51 ± 2 |
| C=CNC(O)O | 57 ± 2 |
| O/C=N\CCO | 57 ± 2 |